NC(=O)C1=CC1 with 12 partners: lowest calculated barriers found (gas phase, no zero-point energy; relative to separate molecules; machine-learned potential, ±0.7 kcal/mol)

barrier and reaction energy in kcal/mol
dimethylborane → CB(C)[C@@H]1C[C@H]1C(N)=O   1.6   -66.8
hydroxyborane → NC(=O)C1(BO)CC1   3.0   -68.3
nitric acid → NC(O)(O[N+](=O)[O-])C1=CC1   7.8   +5.2
cyclopentadiene → NC(=O)[C@@]12C[C@@H]1[C@H]1C=C[C@@H]2C1   8.8   -52.1
imidazole → N/C([O-])=C1\CC1n1cc[nH+]c1   14.1   +4.0
vinyl alcohol → NC(=O)[C@@H]1C[C@H]1CC=O   14.3   -61.5
phosphoric acid → N/C(O)=C1\CC1OP(=O)(O)O   16.1   -12.8
pyridine → NC(=O)[C@@]12C[C@@H]1[C@H]1C=C[C@@H]2N=C1   17.6   -29.6
hydroxylamine → N/C([O-])=C1\CC1[NH2+]O   18.1   +9.2
hydrogen sulfide → N/C(O)=C1\CC1S   21.9   -13.9
acetic acid → CC(=O)OC1(C(N)=O)CC1   22.4   -41.0
silane → NC(O[SiH3])=C1CC1   27.6   -44.2